Calculated reaction energies (gas phase, electronic energies; reactants and products apart; closed-shell steps only; from a machine-learned potential, ±3 kJ/mol)

reactant: CC1=C(C#N)C(C)(C)N1
product: CC(=N)C(C#N)=C(C)C
reaction energy: -48 kJ/mol

reactant: CC1=C(C#N)C(C)(C)N1
product: C.CC1=NC(C)=C1C#N
reaction energy: 197 kJ/mol


reactant: N#C[C@@](F)(Cl)[C@@H]1CO1
product: CC(=O)C(F)(Cl)C#N
reaction energy: -104 kJ/mol

reactant: N#C[C@@](F)(Cl)[C@@H]1CO1
product: N#CC(F)(Cl)CC=O
reaction energy: -91 kJ/mol


reactant: CC1=C[C@@]1(F)O[C@H](C)O
product: C=C1C=C1OC(C)O.F
reaction energy: 114 kJ/mol

reactant: CC1=C[C@@]1(F)O[C@H](C)O
product: CC1=CC1(O)F.CC=O
reaction energy: 55 kJ/mol

reactant: CC1=C[C@@]1(F)O[C@H](C)O
product: CC(=O)O.CC1=C(F)C1
reaction energy: 22 kJ/mol

reactant: CC1=C[C@@]1(F)O[C@H](C)O
product: CC(=O)O.CC1C=C1F
reaction energy: 33 kJ/mol

reactant: CC1=C[C@@]1(F)O[C@H](C)O
product: CC1(O)C=C1F.CC=O
reaction energy: 115 kJ/mol

reactant: CC1=C[C@@]1(F)O[C@H](C)O
product: CC1=C(F)C1O.CC=O
reaction energy: 110 kJ/mol

reactant: CC1=C[C@@]1(F)O[C@H](C)O
product: C[C@@H]1O[C@@H]2[C@@H](C)[C@]2(F)O1
reaction energy: -68 kJ/mol


reactant: C/C=C(\Cl)N=O.O=CC(=O)CF
product: C[C@@H]1O[C@H](C(=O)CF)ON=C1Cl
reaction energy: -135 kJ/mol

reactant: C/C=C(\Cl)N=O.O=CC(=O)CF
product: CC/C(Cl)=N\OC(=O)C(=O)CF
reaction energy: -184 kJ/mol

reactant: C/C=C(\Cl)N=O.O=CC(=O)CF
product: C=C[C@@](Cl)(N=O)[C@@H](O)C(=O)CF
reaction energy: -45 kJ/mol

reactant: C/C=C(\Cl)N=O.O=CC(=O)CF
product: C=C[C@@](Cl)(N=O)[C@@](O)(C=O)CF
reaction energy: -37 kJ/mol

reactant: C/C=C(\Cl)N=O.O=CC(=O)CF
product: C[C@@H](/C(Cl)=N\O)[C@H](F)C(=O)C=O
reaction energy: -147 kJ/mol

reactant: C/C=C(\Cl)N=O.O=CC(=O)CF
product: C=C[C@@](Cl)(N=O)O[C@H](C=O)CF
reaction energy: 0 kJ/mol


reactant: C=N/C(C)=C/S.COSC(O)P
product: COSC(O)PC/N=C(/C)CS
reaction energy: -118 kJ/mol


reactant: C=NC1=C(Br)C1.N=C=C=CF
product: N#C/C(=C/F)CNC1=C(Br)C1
reaction energy: -262 kJ/mol

reactant: C=NC1=C(Br)C1.N=C=C=CF
product: C=N[C@@H]1C[C@@]1(Br)/C(C#N)=C\F
reaction energy: -355 kJ/mol

reactant: C=NC1=C(Br)C1.N=C=C=CF
product: N=C=C1CN=C2C[C@@]2(Br)[C@@H]1F
reaction energy: -249 kJ/mol

reactant: C=NC1=C(Br)C1.N=C=C=CF
product: N=C=C1[C@@H](F)CN=C2C[C@@]12Br
reaction energy: -260 kJ/mol


reactant: C[C@@H]1OCCS[C@H]1Br
product: C[C@@H]1OCC[C@H]1SBr
reaction energy: -1 kJ/mol

reactant: C[C@@H]1OCCS[C@H]1Br
product: C=CC(Br)SCCO
reaction energy: 68 kJ/mol

reactant: C[C@@H]1OCCS[C@H]1Br
product: C/C=C(\Br)SCCO
reaction energy: 47 kJ/mol

reactant: C[C@@H]1OCCS[C@H]1Br
product: C/C(=C\Br)OCCS
reaction energy: 85 kJ/mol

reactant: C[C@@H]1OCCS[C@H]1Br
product: C=CS[C@@H](Br)[C@H](C)O
reaction energy: 51 kJ/mol

reactant: C[C@@H]1OCCS[C@H]1Br
product: C[C@@H]1O[C@H](C)S[C@H]1Br
reaction energy: -14 kJ/mol


reactant: CCC(C)([SiH3])/C(N)=C(\[SiH3])S
product: CC[C@@](C)([SiH3])C(=[NH2+])[C@@H]([SiH3])[S-]
reaction energy: 26 kJ/mol

reactant: CCC(C)([SiH3])/C(N)=C(\[SiH3])S
product: C/C([SiH3])=C(/N)C([SiH3])S.C=C
reaction energy: 103 kJ/mol

reactant: CCC(C)([SiH3])/C(N)=C(\[SiH3])S
product: C=C([SiH3])CC.N/C=C(/[SiH3])S
reaction energy: 80 kJ/mol

reactant: CCC(C)([SiH3])/C(N)=C(\[SiH3])S
product: C.CC[C@@]1([SiH3])C(=N)[C@]1([SiH3])S
reaction energy: 142 kJ/mol

reactant: CCC(C)([SiH3])/C(N)=C(\[SiH3])S
product: CCC(C)[SiH3].N=C=C([SiH3])S
reaction energy: 113 kJ/mol